Isomers by computed energy, kcal/mol (gas phase, no zero-point energy; best shapes found; ±0.7 kcal/mol)

C/C=C(Br)\C(=N/N)C(=O)F  0
CC/C(Br)=C(\N=N)C(=O)F  10
CCC1(Br)NN=C1C(=O)F  12
O=C(F)C1=C(Br)CC[NH2+][N-]1  25